Loss of acetaldehyde: 6 computed examples (gas phase, electronic energies; products apart; closed-shell steps only)

barrier, reaction energy in kJ/mol
- CC(O)NC(=O)O → CC=O.N=C(O)O: 137 ± 2, +141 ± 2
- C#C[C@H](C)O[C@H](C)O → C#CC(C)O.CC=O: 195 ± 1, +56 ± 1
- C=COC(Cl)CNC → CC=O.CN/C=C\Cl: 227 ± 2, +14 ± 2
- CC(=O)C1CC(Cl)=C(O)S1 → CC=O.Oc1sccc1Cl: 281 ± 3, +56 ± 3
- CCOC(=S)C=C=C(C)N → CC(N)=C=CC=S.CC=O: 323 ± 3, +83 ± 3
- CCOP1CCSC1 → C1CSCP1.CC=O: 343 ± 2, +107 ± 2